Calculated relative energies of isomers, kcal/mol (gas phase, no zero-point energy; best shapes found; ±0.5 kcal/mol)

C/C=C(F)\N=C(/C)N ≈ C/C=C(F)/N=C(\C)N < C=C(N)/N=C(/F)CC
0, 0, 3

S=C=C[C@H]1C[C@H]1Cl < S=C(Cl)[C@@H]1[C@H]2C[C@H]21 < S/C(Cl)=C1/[C@@H]2C[C@H]12 < ClC1=C[C@H]2C[C@@H]2S1
0, 10, 23, 33

C=C(CC)/C(C)=C/CN ≈ C=C/C(C)=C(\CC)CN < C=C[C@@]1(C)[C@@H](C)[C@H]1CN
0, 0, 10

C=C(CC)/C(C=O)=C\C < C=C/C(C=O)=C(\C)CC < C=C(CC)C1=COC1C
0, 2, 20